[1,5] hydrogen shift: 15 computed examples (gas phase, no zero-point energy; closed-shell steps only)

(barrier, reaction energy; kJ/mol)
CO/C(O)=C(\OC)C(C)=S → COC(=O)/C(OC)=C(/C)S: 29 ± 3, -24 ± 3
[BH3-]OC(/C=C/B(O)O)=[O+]\C → BO/C(=C\CB(O)O)OC: 92 ± 3, -92 ± 3
CC/N=C\N=O → C/C=N/C=N\O: 92 ± 9, -93 ± 9
CC/N=C\N=O → C/C=N\C=N/O: 94 ± 9, -86 ± 9
NC(O)=C=C=S → NC(=O)C#CS: 133 ± 2, -2 ± 2
N/N=C(F)\C=C\CO → N=N/C(F)=C\CCO: 157 ± 2, +41 ± 2
C=N/C(=N\N)C(=O)Br → C/N=C(\N=N)C(=O)Br: 161 ± 2, +63 ± 2
C=C(O)/C=C\CO → C/C(O)=C\C=C/O: 167 ± 1, -28 ± 1
CC(C)=CC(NN)=C(C)C → C=C(C)/C=C(/NN)C(C)C: 170 ± 3, +16 ± 3
C=C([SiH3])C(F)=C=CN → C/C([SiH3])=C(/F)C#CN: 173 ± 2, +5 ± 2
C=C=C(/C=N/C)CCl → C#C/C(=C\NC)CCl: 186 ± 3, +8 ± 2
C[C@H]1C(=N)CC[C@@H](O)CC1=O → C[C@H]1C(=[NH2+])CC[C@@H](O)C=C1[O-]: 226 ± 3, +149 ± 3
CCO/C(C)=C/C#N → C=C(C=C=N)OCC: 291 ± 2, +124 ± 2
CC1CN=N/C(=C(\N)NO)C1 → C[C@H]1C=NN=C([C@@H](N)NO)C1: 313 ± 3, -3 ± 3
C=C(O)C1=CCOCB1OC → C=[O+][B-]1=C(C(=C)O)CCOC1: 363 ± 9, +189 ± 3